Calculated reactions (gas phase, no zero-point energy; relative to separate molecules; closed-shell steps only; from a machine-learned potential)

CC(C)CC(/C=N\[CH3:1])=[O:2] → CC(C)C/C(=C/N=[CH2:1])[OH:2] ([1,5] hydrogen shift): broken C1–H3; formed O2–H3; Ea = 35 ± 1 kcal/mol

CC(C)[CH2:3][C:2](=O)/C=N\[CH3:1] → CC(C)[CH3:3].O=[C:2]=CN=[CH2:1] (fragmentation): broken C1–H4, C2–C3; formed C3–H4; Ea = 82 ± 1 kcal/mol

F[Si]1=C[C][NH:1][CH2:2]1 → F[Si](C=C=[NH:1])=[CH2:2] (ring opening): broken N1–C2; Ea = 24 ± 1 kcal/mol

F[Si:1]1=[CH:2][C:3][NH:4]C1 → F[Si:1]1([C:3]#[CH:2])C[NH:4]1 (rearrangement): broken Si1–C2, C3–N4; formed Si1–C3, Si1–N4; Ea = 33 ± 1 kcal/mol

C1NS[NH:2]C1=[O:1].N[C:4](SCF)=[CH2:3] → N[C:4](SCF)([O:1]C1=[N:2]SNC1)[CH3:3] (addition): broken N2–H5; formed O1–C4, H5–C3; Ea = 17 ± 1 kcal/mol

FCSC(=[CH2:2])[NH2:3].O=C1C[NH:1]SN1 → FCSC([CH3:2])=[NH:3].O=C1C[NH:1]SN1 (exchange): broken N1–H4, N3–H5; formed N1–H5, H4–C2; Ea = 29 ± 1 kcal/mol

C1NSN[C:2]1=[O:1].FCSC(=[CH2:3])[NH2:4] → FCSC([CH2:3][C:2]1([OH:1])CNSN1)=[NH:4] (addition): broken N4–H5; formed O1–H5, C2–C3; Ea = 33 ± 1 kcal/mol

C1NSN[C:2]1=[O:1].FCSC(=[CH2:3])[NH2:4] → FCSC([CH2:3][O:1][CH:2]1CNSN1)=[NH:4] (addition): broken N4–H5; formed O1–C3, C2–H5; Ea = 60 ± 1 kcal/mol

CS[C@@H](C)[C@@H:3]([S:2]C=[CH2:1])[OH:4] → C([CH3:1])=[S:2].CSC(C)[CH:3]=[O:4] (fragmentation): broken S2–C3, O4–H5; formed C1–H5; Ea = 36 ± 1 kcal/mol

C=C[S:1][C@H:2]([C@H](C)SC)[OH:3] → C=C[SH:1].CSC(C)[CH:2]=[O:3] (fragmentation): broken S1–C2, O3–H4; formed S1–H4; Ea = 48 ± 1 kcal/mol

CS[C@@H:4](C)[C@H:3](O)[S:2]C=[CH2:1] → C([CH3:1])=[S:2].CS/[C:4](C)=[CH:3]/O (fragmentation): broken S2–C3, C4–H5; formed C1–H5; Ea = 49 ± 1 kcal/mol

CS[C@@H](C)[C@@H](S[CH:2]=[CH2:1])[OH:3] → CS[C@@H](C)[C@H]1S[CH2:2][CH2:1][O:3]1 (rearrangement): broken O3–H4; formed C1–O3, C2–H4; Ea = 69 ± 1 kcal/mol

C=CS[C@@H:1]([OH:2])[C@H:3](C)SC → C=CS/[CH:1]=[C:3](/C)SC.[OH2:2] (loss of water): broken C1–O2, C3–H4; formed O2–H4; Ea = 70 ± 1 kcal/mol

C=CS[C@@H:1]([OH:2])[C@H:3](C)SC → C=CS[CH:1]=[O:2].CS[CH2:3]C (fragmentation): broken C1–C3, O2–H4; formed C3–H4; Ea = 87 ± 1 kcal/mol

CCC(=O)C([SH:1])[N:2](C)C → CCC(=O)C([S-:1])[NH+:2](C)C ([1,3] hydrogen shift): broken S1–H3; formed N2–H3; Ea = 30 ± 1 kcal/mol

CC[C:1](C(N(C)C)[SH:3])=[O:2] → CC[C@:1]1([OH:2])[C@@H](N(C)C)[S:3]1 (rearrangement): broken S3–H4; formed C1–S3, O2–H4; Ea = 35 ± 1 kcal/mol

CN(C)C([C:2](=O)[CH2:1]C)[SH:3] → CN(C)C1[C:2](=O)[S:3]1.C[CH3:1] (loss of ethane): broken C1–C2, S3–H4; formed C1–H4, C2–S3; Ea = 68 ± 1 kcal/mol

CCC(=[O:1])[CH:2](S)N(C)C → CC/C([OH:1])=[C:2](/S)N(C)C ([1,3] hydrogen shift): broken C2–H3; formed O1–H3; Ea = 69 ± 1 kcal/mol

CN(C)[CH:3](S)[C:2](=O)[CH2:1]C → CN(C)[CH2:3]S.C[CH:1]=[C:2]=O (fragmentation): broken C1–H4, C2–C3; formed C3–H4; Ea = 87 ± 1 kcal/mol

[O-]/C(S[CH3:2])=[CH:1]\F → O=C(S[CH2-:2])[CH2:1]F ([1,4] hydrogen shift): broken C2–H3; formed C1–H3; Ea = 33 ± 1 kcal/mol

[O-]/C(S[CH3:2])=[CH:1]\F → [H:3][H:4].[O-]C1=[C:1](F)[CH2:2]S1 (loss of hydrogen): broken C1–H3, C2–H4; formed C1–C2, H3–H4; Ea = 100 ± 2 kcal/mol

C[C@H:1]1[C@@H:2](C)[C@@:3]1(C)[Cl:4] → C[CH:1](/[C:3](C)=[CH:2]\C)[Cl:4] (rearrangement): broken C1–C2, C3–Cl4; formed C1–Cl4; Ea = 51 ± 2 kcal/mol

C[C@H]1[C@@H](C)[C@@:1]1([CH3:2])[Cl:3] → C[C@H]1[C@@H](C)[C:1]1=[CH2:2].[ClH:3] (loss of hydrogen chloride): broken C1–Cl3, C2–H4; formed Cl3–H4; Ea = 63 ± 1 kcal/mol

CN=C=[C:1]=C1CN[CH2:2][CH2:3][O:4]1 → CN=C=[CH:1]C(CN[CH:2]=[CH2:3])=[O:4] (rearrangement): broken C2–H5, C3–O4; formed C1–H5; Ea = 59 ± 1 kcal/mol

CN=C=[C:1]=[C:2]1C[NH:3]CCO1 → CN=C=[CH:1][C:2]12C[N:3]1CCO2 (rearrangement): broken N3–H4; formed C1–H4, C2–N3; Ea = 64 ± 1 kcal/mol

CN=C=C=[C:1]1[CH2:2]NCC[O:3]1 → CN=C=C=[C:1]=[CH:2]NCC[OH:3] (rearrangement): broken C1–O3, C2–H4; formed O3–H4; Ea = 83 ± 1 kcal/mol

CN=C=C=C1C[NH:1][CH2:2][CH2:3]O1 → CN=C=C=C(C[N:1]=[CH2:2])O[CH3:3] (rearrangement): broken N1–H4, C2–C3; formed C3–H4; Ea = 116 ± 1 kcal/mol

C1CC1[SiH3:1].SC(Cl)C[CH:3]=[S:2] → SC(Cl)C[CH2:3][S:2][SiH2:1]C1CC1 (addition): broken Si1–H4; formed Si1–S2, H4–C3; Ea = 25 ± 1 kcal/mol

C=C1C=C(Cl)[CH:1]([F:2])[CH2:3]N1 → C=C1C=C(Cl)[CH:1]=[CH:3]N1.[FH:2] (loss of hydrogen fluoride): broken C1–F2, C3–H4; formed F2–H4; Ea = 60 ± 1 kcal/mol

FC1C[NH:2]C(=[CH2:1])C=C1Cl → FC1C[N:2]=C([CH3:1])C=C1Cl ([1,3] hydrogen shift): broken N2–H3; formed C1–H3; Ea = 63 ± 1 kcal/mol

F[CH:2]1CNC(=[CH2:1])C=C1Cl → F[C:2]1=C(Cl)C=C([CH3:1])NC1 ([1,5] hydrogen shift): broken C2–H3; formed C1–H3; Ea = 79 ± 1 kcal/mol

FC1CNC(=[CH2:1])C=[C:2]1Cl → F[C@H]1CNC2=C[C@:2]1(Cl)[CH2:1]2 (ring closure (ring of 4)): formed C1–C2; Ea = 79 ± 1 kcal/mol

C=C1NC[CH:3](F)[C:2](Cl)=[CH:1]1 → C=C1NC[C@:3]2(F)[C@H:1]1[C@@H:2]2Cl (rearrangement): broken C3–H4; formed C1–C3, C2–H4; Ea = 83 ± 2 kcal/mol

C=C1[CH:1]=C(Cl)[CH:2](F)[CH2:3][NH:4]1 → C=C([CH2:1]/C(Cl)=[CH:2]\F)[N:4]=[CH2:3] (rearrangement): broken C2–C3, N4–H5; formed C1–H5; Ea = 89 ± 1 kcal/mol

C1=NC[CH:2]=[CH:1]C1.CN1C(=[O:4])[NH:3]1 → CN1C([O:4][CH:1]2CC=NC[CH2:2]2)=[N:3]1 (addition): broken N3–H5; formed C1–O4, C2–H5; Ea = 41 ± 1 kcal/mol

C1=NC[CH:2]=[CH:1]C1.CN1C(=[O:4])[NH:3]1 → CN1C([O:4][CH:2]2CN=CC[CH2:1]2)=[N:3]1 (addition): broken N3–H5; formed C1–H5, C2–O4; Ea = 41 ± 1 kcal/mol

C1=C[CH2:1]N=[CH:2]C1.CN1N[C:3]1=[O:4] → CN1N[C@:3]1([C@@H:2]1CC=C[CH:1]=N1)[OH:4] (addition): broken C1–H5; formed C2–C3, H5–O4; Ea = 44 ± 1 kcal/mol

C1=N[CH2:2]C=[CH:1]C1.CN1N[C:3]1=[O:4] → CN1N[C@H:3]1[O:4][C@H:1]1C=[CH:2]N=CC1 (addition): broken C2–H5; formed C1–O4, H5–C3; Ea = 46 ± 1 kcal/mol

CC/C([S:3][CH2:2][CH3:1])=[CH:4]\N → CCC(=[S:3])[CH2:4]N.[CH2:1]=[CH2:2] (loss of ethylene): broken C1–H5, C2–S3; formed C4–H5; Ea = 51 ± 1 kcal/mol

CCS/C(=C/[NH2:1])[CH2:2][CH3:3] → CCSC(C=[NH:1])=[CH2:2].[CH4:3] (loss of methane): broken N1–H4, C2–C3; formed C3–H4; Ea = 72 ± 1 kcal/mol

CCS/[C:1](=C/[NH2:2])[CH2:3]C → CCS[C:1]C=[NH:2].C[CH3:3] (loss of ethane): broken C1–C3, N2–H4; formed C3–H4; Ea = 93 ± 1 kcal/mol